Computed reactions and their energies (gas phase, no zero-point energy; products apart; closed-shell steps only; ±0.6 kcal/mol)

**CC[C@@]12C[C@]1(Cl)OC[C@H]2C**
- CC[C@@]1(CC(=O)Cl)C[C@H]1C: reaction energy -14.2 kcal/mol
- CCC1=C(C)COC1(C)Cl: reaction energy -20.6 kcal/mol

* * *

**CCN1OC(C)CC1=O**
- C=C.CC1CC(O)=NO1: reaction energy 31.7 kcal/mol
- C=CCC(=O)N(O)CC: reaction energy 14.3 kcal/mol
- C/C=N\C(=O)CC(C)O: reaction energy -22.1 kcal/mol
- CCN1OC(C)C=C1O: reaction energy 25.6 kcal/mol